[R]CO[SiH2]O: calculated barriers for 5 substituents R (electronic energies, gas phase; products apart; closed-shell steps only; lowest routes found; ±0.4 kcal/mol)

R = aminomethyl: NCCO[SiH2]O → NCC=O.O[SiH3]

barrier relative to R = H, reaction energy (kcal/mol)
- 4-pyridyl  -3.5  47.5
- chloro  -6.3  43.9
- H  0.0  53.8
- isopropenyl  -2.0  45.4
- aminomethyl  -0.8  52.7
(R = H: 77.6 kcal/mol)